Loss of hydrogen bromide: 12 computed examples (gas phase, electronic energies; closed-shell steps only)

(barrier; kJ/mol)
- CC(=C=N)[C@@](O)(Br)[C@@H]1NO1 → Br.CC(=C=N)C(=O)C1NO1: 89 ± 3
- C[C@@H]1C=CO[C@](S)(Br)C1 → Br.CC1C=COC(=S)C1: 113 ± 3
- C/C=C(/C)OC(Br)CC → Br.C/C=C\O/C(C)=C\C: 156 ± 3
- C[C@@](S)(Br)[C@H]1CPSC1 → Br.CC(=S)C1CPSC1: 162 ± 3
- CC(N)(N)/N=C/OC(C)([SiH3])Br → Br.C=C([SiH3])O/C=N/C(C)(N)N: 167 ± 3
- CC(C)(N)C(C)(C)Br → Br.C=C(C)C(C)(C)N: 174 ± 2
- BrC1CCN=N1 → Br.C1=NN=CC1: 178 ± 2
- C=C(CC(=O)Br)C(C)O → Br.C=C(C=C=O)C(C)O: 181 ± 3
- C=CC(C)(Cl)Br → Br.C=CC(=C)Cl: 193 ± 9
- CCOC(O)CBr → Br.C=C(O)OCC: 288 ± 2
- CC/C(Br)=C/OC → Br.CC=C=COC: 301 ± 2
- SCO[C@@H]1CCCO[C@@H]1Br → Br.SCOC1[C]OCCC1: 374 ± 3